Lowest calculated barriers found (gas phase, no zero-point energy; products apart; machine-learned potential, ±0.6 kcal/mol)

reactant: NCNC(=O)NB(O)O
product: C=N.N=C(O)NB(O)O
barrier: 42.1 kcal/mol
reaction energy: 36.2 kcal/mol

reactant: NCNC(=O)NB(O)O
product: NC/N=C(\O)NB(O)O
barrier: 45.4 kcal/mol
reaction energy: 12.0 kcal/mol

reactant: NCNC(=O)NB(O)O
product: C=NC(=O)NB(O)O.N
barrier: 45.8 kcal/mol
reaction energy: 23.0 kcal/mol

reactant: NCNC(=O)NB(O)O
product: NC[NH2+]C(=O)N=[B-](O)O
barrier: 55.1 kcal/mol
reaction energy: 37.6 kcal/mol

reactant: NCNC(=O)NB(O)O
product: NCN/C(O)=N\B(O)O
barrier: 56.7 kcal/mol
reaction energy: 26.8 kcal/mol

reactant: NCNC(=O)NB(O)O
product: NC/N=C(\[O-])[NH2+]B(O)O
barrier: 61.0 kcal/mol
reaction energy: 40.4 kcal/mol

* * *

reactant: NC(=O)Nc1ccco1
product: N/C(O)=N\c1ccco1
barrier: 41.2 kcal/mol
reaction energy: 8.9 kcal/mol

reactant: NC(=O)Nc1ccco1
product: N=C([O-])/[NH+]=C1\CC=CO1
barrier: 44.9 kcal/mol
reaction energy: 34.5 kcal/mol

reactant: NC(=O)Nc1ccco1
product: [NH3+]/C([O-])=N/c1ccco1
barrier: 47.5 kcal/mol
reaction energy: 29.1 kcal/mol

reactant: NC(=O)Nc1ccco1
product: N=C(O)Nc1ccco1
barrier: 50.1 kcal/mol
reaction energy: 16.8 kcal/mol

reactant: NC(=O)Nc1ccco1
product: N.O=C=Nc1ccco1
barrier: 50.5 kcal/mol
reaction energy: 21.4 kcal/mol

reactant: NC(=O)Nc1ccco1
product: N=C=O.Nc1ccco1
barrier: 53.1 kcal/mol
reaction energy: 21.1 kcal/mol

reactant: NC(=O)Nc1ccco1
product: NC(=O)/N=C1/CC=CO1
barrier: 78.6 kcal/mol
reaction energy: 9.5 kcal/mol

* * *

reactant: CC(C(=O)S)N(C)C#N
product: CC(C(O)=S)N(C)C#N
barrier: 32.1 kcal/mol
reaction energy: 2.1 kcal/mol

reactant: CC(C(=O)S)N(C)C#N
product: CC1C(=O)SC(=N)N1C
barrier: 39.0 kcal/mol
reaction energy: -19.2 kcal/mol

reactant: CC(C(=O)S)N(C)C#N
product: C=CC(=O)S.CN=C=N
barrier: 55.4 kcal/mol
reaction energy: 23.5 kcal/mol

reactant: CC(C(=O)S)N(C)C#N
product: CC(=C=O)N(C)C#N.S
barrier: 67.8 kcal/mol
reaction energy: 37.2 kcal/mol

reactant: CC(C(=O)S)N(C)C#N
product: C/C(=C(\O)S)N(C)C#N
barrier: 69.5 kcal/mol
reaction energy: 16.5 kcal/mol

reactant: CC(C(=O)S)N(C)C#N
product: CCN(C)C#N.O=C=S
barrier: 80.8 kcal/mol
reaction energy: -7.1 kcal/mol